Easiest reactions found, calculated (electronic energies, gas phase; products apart; from a machine-learned potential)

From OCCC1C=N1

| product | barrier (eV) | reaction energy (eV) | kind |
|---|---|---|---|
| [C-]#[N+]CCCO | 1.81 ± 0.02 | -0.97 ± 0.02 |  |
| C1C[C@@H]2N[C@@H]2O1 | 1.88 ± 0.02 | -0.86 ± 0.02 |  |
| N#CCCCO | 1.90 ± 0.09 | -1.99 ± 0.02 |  |
| C=C.OC1C=N1 | 2.84 ± 0.02 | +0.93 ± 0.02 | loss of ethylene |
| C=CC1C=N1.O | 3.02 ± 0.02 | +0.44 ± 0.02 | loss of water |
| C=O.CC1C=N1 | 4.05 ± 0.02 | +0.78 ± 0.02 | loss of formaldehyde |

* * *

From CC1C=N1

| product | barrier (eV) | reaction energy (eV) | kind |
|---|---|---|---|
| [C-]#[N+]CC | 1.80 ± 0.01 | -0.96 ± 0.01 |  |
| CCC#N | 1.88 ± 0.09 | -1.94 ± 0.01 |  |
| C=CC=N | 2.20 ± 0.09 | -1.06 ± 0.01 |  |
| [CH]/N=C\C | 2.35 ± 0.01 | +0.44 ± 0.01 | ring opening |

* * *

From O=[N+]([O-])C1C=N1

| product | barrier (eV) | reaction energy (eV) | kind |
|---|---|---|---|
| O=NOC1C=N1 | 1.58 ± 0.02 | +0.04 ± 0.02 | [2,3] sigmatropic shift |
| [O-]N(O)C1C#[N+]1 | 2.13 ± 0.02 | +1.25 ± 0.02 | [1,4] hydrogen shift |
| [O-][n+]1cnco1 | 2.39 ± 0.02 | -1.47 ± 0.02 | [1,3] shift of a group |
| O=NON1C=C1 | 2.54 ± 0.02 | +2.36 ± 0.02 | [2,3] sigmatropic shift |

* * *

From C=CCC1C=N1

| product | barrier (eV) | reaction energy (eV) | kind |
|---|---|---|---|
| C1[C@H]2C[C@H]3[C@@H]1N23 | 1.78 ± 0.09 | +0.02 ± 0.02 |  |
| [C-]#[N+]CCC=C | 1.81 ± 0.02 | -0.95 ± 0.02 |  |
| C=CCCC#N | 1.89 ± 0.09 | -1.94 ± 0.02 |  |
| C=CCN1C=C1 | 2.40 ± 0.02 | +1.70 ± 0.02 | [3,3] sigmatropic shift |
| C1=NC[C@@H]2C[C@H]12 | 3.09 ± 0.09 | -1.44 ± 0.02 |  |

* * *

From ClCC1C=N1

| product | barrier (eV) | reaction energy (eV) | kind |
|---|---|---|---|
| [C-]#[N+]CCCl | 1.84 ± 0.02 | -0.89 ± 0.02 |  |
| N#CCCCl | 1.89 ± 0.09 | -1.88 ± 0.02 |  |
| ClC1C=NC1 | 2.04 ± 0.09 | -0.52 ± 0.02 |  |
| Cl.[C-]#[N+]C=C | 2.05 ± 0.02 | -0.14 ± 0.02 | loss of hydrogen chloride |
| N=C/C=C/Cl | 2.13 ± 0.09 | -1.10 ± 0.02 |  |
| C=C/N=C/Cl | 2.28 ± 0.02 | -0.92 ± 0.02 |  |

* * *

From OC1C=N1

| product | barrier (eV) | reaction energy (eV) | kind |
|---|---|---|---|
| N=CC=O | 1.35 ± 0.09 | -1.24 ± 0.01 |  |
| [C-]#[N+]CO | 1.70 ± 0.01 | -0.72 ± 0.01 |  |
| N=C[C]O | 2.07 ± 0.01 | +0.97 ± 0.01 |  |

* * *

From CC(C)(C)C1C=N1

| product | barrier (eV) | reaction energy (eV) | kind |
|---|---|---|---|
| [C-]#[N+]CC(C)(C)C | 1.82 ± 0.02 | -0.99 ± 0.02 |  |
| CC(C)(C)CC#N | 1.88 ± 0.09 | -1.97 ± 0.02 |  |
| C1=CN1.C=C(C)C | 3.17 ± 0.02 | +2.58 ± 0.02 |  |

* * *

From CC(=O)CC1C=N1

| product | barrier (eV) | reaction energy (eV) | kind |
|---|---|---|---|
| C=C1C[C@@H]2N[C@@H]2O1 | 1.75 ± 0.02 | -0.30 ± 0.02 |  |
| [C-]#[N+]CCC(C)=O | 1.76 ± 0.02 | -0.96 ± 0.02 |  |
| C=C(C)OC1C=N1 | 2.05 ± 0.02 | +0.80 ± 0.02 | [3,3] sigmatropic shift |
| CC1=C[C@@H]2N[C@@H]2O1 | 2.42 ± 0.02 | -0.45 ± 0.02 |  |
| C#N.C=CC(C)=O | 2.71 ± 0.02 | -0.64 ± 0.02 | loss of hydrogen cyanide |
| C=C(O)CC1C=N1 | 3.00 ± 0.02 | +0.44 ± 0.02 | [1,3] hydrogen shift |
| C/C(O)=C/C1C=N1 | 3.06 ± 0.02 | +0.26 ± 0.02 | [1,3] hydrogen shift |

* * *

From C=C(C)C1C=N1

| product | barrier (eV) | reaction energy (eV) | kind |
|---|---|---|---|
| CC(C)=CC#N | 1.37 ± 0.09 | -2.04 ± 0.02 |  |
| C=C(C)CC#N | 1.59 ± 0.09 | -1.83 ± 0.02 |  |
| [C-]#[N+]CC(=C)C | 1.72 ± 0.02 | -0.83 ± 0.02 |  |
| C=C(C)C=C=N | 1.91 ± 0.02 | -0.85 ± 0.02 |  |
| CC1=C(C=N)C1 | 2.68 ± 0.02 | +0.21 ± 0.02 |  |

* * *

From O=C(O)C1C=N1

| product | barrier (eV) | reaction energy (eV) | kind |
|---|---|---|---|
| N#CCC(=O)O | 1.86 ± 0.09 | -1.71 ± 0.02 |  |
| [C-]#[N+]CC(=O)O | 1.88 ± 0.02 | -0.69 ± 0.02 |  |
| C1=CN1.O=C=O | 2.15 ± 0.02 | +1.33 ± 0.02 | loss of carbon dioxide |
| Oc1cnco1 | 2.46 ± 0.02 | -0.85 ± 0.02 | [1,3] shift of a group |
| C1=NC1.O=C=O | 2.58 ± 0.02 | -0.12 ± 0.02 | loss of carbon dioxide |

* * *

From FC1C=N1

| product | barrier (eV) | reaction energy (eV) | kind |
|---|---|---|---|
| [C-]#[N+]CF | 1.95 ± 0.01 | -0.64 ± 0.01 |  |
| N#CCF | 2.27 ± 0.01 | -1.45 ± 0.01 |  |
| N=C=CF | 2.62 ± 0.01 | -0.13 ± 0.01 |  |
| [CH2-][N+]#CF | 2.80 ± 0.01 | +0.73 ± 0.01 |  |
| FN1C=C1 | 3.14 ± 0.02 | +2.61 ± 0.01 | [1,3] shift of a group |

* * *

From NC(=O)C1C=N1

| product | barrier (eV) | reaction energy (eV) | kind |
|---|---|---|---|
| [C-]#[N+]CC(N)=O | 1.80 ± 0.02 | -0.81 ± 0.02 |  |
| N#CCC(N)=O | 1.85 ± 0.09 | -1.81 ± 0.02 |  |
| N=C(O)C1C=N1 | 2.04 ± 0.02 | +0.52 ± 0.02 | [1,3] hydrogen shift |
| N=CC1OC1=N | 2.52 ± 0.02 | +0.76 ± 0.02 |  |
| O=C1N[C@@H]2N[C@H]12 | 2.53 ± 0.02 | +0.61 ± 0.02 |  |
| N/C(O)=C1C=N/1 | 2.97 ± 0.02 | +1.77 ± 0.02 | [1,3] hydrogen shift |
| C1=CN1.N=C=O | 3.00 ± 0.02 | +2.30 ± 0.02 | loss of isocyanic acid |